Easiest reactions found, calculated (gas phase, no zero-point energy; reactants and products apart; closed-shell steps only; machine-learned potential)

O=C1C=NC1F.ON1CNC1

| product | reaction energy (kcal/mol) | barrier (kcal/mol) |
|---|---|---|
| N=CC(=O)C(F)N1CN(O)C1 | -30.9 ± 0.8 | 37.6 ± 2.1 |
| C=NC(F)C(=O)ON1CNC1 | -36.7 ± 0.8 | 51.4 ± 0.8 |

B[Si@@]1(C)CC[C@@H](O)[C@]1(C)[SiH3]

| product | reaction energy (kcal/mol) | barrier (kcal/mol) |
|---|---|---|
| B[Si@@]1(C)CC=C[C@]1(C)[SiH3].O | 9.1 ± 0.7 | 72.2 ± 0.7 |
| B[Si@@](C)(CCC=O)[C@@H](C)[SiH3] | 3.3 ± 0.7 | 77.6 ± 0.7 |
| B[Si@@](C)(CC)[C@@](C)([SiH3])C=O | 1.7 ± 0.7 | 84.7 ± 0.7 |

C1=NP2CSC=C2NC1

| product | reaction energy (kcal/mol) | barrier (kcal/mol) |
|---|---|---|
| C=CN1C2SCP1C2=N | 23.2 ± 0.6 | 49.9 ± 0.7 |
| S=CC12CP1N=CCN2 | 16.9 ± 0.7 | 54.0 ± 2.1 |
| C=C/N=P/CSC=C=N | 37.4 ± 0.6 | 57.8 ± 0.6 |
| C1=NP2CSCC2=NC1 | -9.2 ± 0.6 | 64.5 ± 0.7 |
| C1=C2[N-]CC[N+]#P2CS1 | 40.8 ± 2.1 | 68.8 ± 2.1 |

C/C=C/C(CC)=N\N

| product | reaction energy (kcal/mol) | barrier (kcal/mol) |
|---|---|---|
| CC/C=C(/CC)N=N | 6.2 ± 0.6 | 33.9 ± 0.6 |

C=C1CC(N)C(=C(C)C)CO1

| product | reaction energy (kcal/mol) | barrier (kcal/mol) |
|---|---|---|
| C=C1C(N)CC(=O)CC1(C)C | -22.0 ± 0.8 | 39.2 ± 0.8 |
| C=C=CC(N)C(CO)=C(C)C | 28.0 ± 0.8 | 82.4 ± 0.8 |
| C#CCC(N)C(CO)=C(C)C | 27.3 ± 0.8 | 84.9 ± 0.8 |
| C=C(C)OCC(C=N)=C(C)C | 9.8 ± 0.8 | 101.1 ± 0.8 |

C=C/C=C1\CCC12CCC2

| product | reaction energy (kcal/mol) | barrier (kcal/mol) |
|---|---|---|
| C/C=C\C1=CCC12CCC2 | 2.7 ± 0.4 | 39.2 ± 0.4 |
| C=CC1CC2(CCC2)C1=C | 3.6 ± 0.4 | 54.8 ± 2.1 |
| C/C=C/C1=CCC12CCC2 | 0.4 ± 0.4 | 71.9 ± 0.5 |
| C=C/C=C\CCC1=CCC1 | 1.0 ± 0.4 | 77.0 ± 2.0 |
| C1=C(C2CC2)C2(C1)CCC2 | 11.6 ± 0.4 | 83.8 ± 2.0 |

CC(C)(P)C1=COO1.CS/C(Cl)=C/O

| product | reaction energy (kcal/mol) | barrier (kcal/mol) |
|---|---|---|
| CS[C@@H](Cl)[C@H](O)C[C@@](C)(P)C1=COO1 | -17.6 ± 1.0 | 95.4 ± 1.0 |

N/C=C1\C=C=NCO1

| product | reaction energy (kcal/mol) | barrier (kcal/mol) |
|---|---|---|
| C=O.N#CC=C=CN | -9.2 ± 0.6 | 18.9 ± 0.6 |
| N=CC1=CC=NCO1 | -44.5 ± 0.6 | 48.2 ± 0.6 |